Lowest calculated barriers found (gas phase, no zero-point energy; reactants and products apart; closed-shell steps only)

{"reactant": "N#CCC(N)O.S=C1CN=CO1", "reactions_kcal_mol": [{"product": "N#CCC(O)NC(=S)C/N=C\\O", "barrier": 30, "reaction_energy": -17, "error": 1}, {"product": "N=C(C[C@@H](N)O)[C@H]1N=CC(=S)O1", "barrier": 37, "reaction_energy": -5, "error": 1, "type": "addition"}, {"product": "NC(O)C/C=N/Sc1cnco1", "barrier": 40, "reaction_energy": 4, "error": 1, "type": "addition"}, {"product": "N[C@@H](O)C/C=N/[C@H]1N=CC(=S)O1", "barrier": 45, "reaction_energy": -1, "error": 1, "type": "addition"}, {"product": "N#CC[C@@H](O)N[C@@H]1NCC(=S)O1", "barrier": 54, "reaction_energy": -11, "error": 1, "type": "addition"}]}

{"reactant": "C1OC2(CN2)P1.NOC1=NCC1", "reactions_kcal_mol": [{"product": "NO[C@@H]1CCN1P1CO[C@]12CN2", "barrier": 52, "reaction_energy": -25, "error": 2, "type": "addition"}, {"product": "NO/C1=N/[PH]2=C(CNCC1)OC2", "barrier": 61, "reaction_energy": -20, "error": 1}, {"product": "NOC1=NCC[PH]12COC21CN1", "barrier": 65, "reaction_energy": -13, "error": 1}]}

{"reactant": "NSC(F)([SiH3])C=O", "reactions_kcal_mol": [{"product": "N[SiH3].O=CC(F)=S", "barrier": 22, "reaction_energy": -7, "error": 1}, {"product": "NS/C(F)=C\\O[SiH3]", "barrier": 27, "reaction_energy": -12, "error": 1, "type": "[1,3] shift of a group"}, {"product": "N=S.O/C=C(\\F)[SiH3]", "barrier": 39, "reaction_energy": 43, "error": 2}, {"product": "O[C@@H]1NS[C@]1(F)[SiH3]", "barrier": 47, "reaction_energy": 9, "error": 1}]}